Calculated reactions, lowest barriers found (gas phase, electronic energies; reactants and products apart; closed-shell steps only)

{"reactant": "C=C(C#N)SC.C=C(Cl)C#N", "reactions_kj_mol": [{"product": "C#CSC.C=C(Cl)/C=N/C#N", "barrier": 359, "reaction_energy": 154, "error": 9}]}


{"reactant": "C=C(O)C/C=C/C", "reactions_kj_mol": [{"product": "C/C=C/CC(C)=O", "barrier": 242, "reaction_energy": -46, "error": 1, "type": "[1,3] hydrogen shift"}, {"product": "C=C[C@@H]1C[C@@]1(C)O", "barrier": 250, "reaction_energy": 47, "error": 1}, {"product": "CC1CCC(=O)C1", "barrier": 264, "reaction_energy": -114, "error": 8}, {"product": "C=C[C@@H]1C[C@]1(C)O", "barrier": 273, "reaction_energy": 44, "error": 1}, {"product": "C#CC.C=C(C)O", "barrier": 298, "reaction_energy": 143, "error": 1}]}


{"reactant": "O=c1cc(F)cc[nH]1", "reactions_kj_mol": [{"product": "Oc1cc(F)ccn1", "barrier": 156, "reaction_energy": -1, "error": 2, "type": "hydrogen shift"}, {"product": "O=C1CC(F)=CC=N1", "barrier": 308, "reaction_energy": 99, "error": 2, "type": "[1,5] hydrogen shift"}, {"product": "O=C1N=C[C@@H]2[C@@H](F)[C@H]12", "barrier": 501, "reaction_energy": 160, "error": 9}]}


{"reactant": "O=c1ccoc(-c2ccco2)c1", "reactions_kj_mol": [{"product": "C#Cc1ccco1.O=C=CC=O", "barrier": 329, "reaction_energy": 249, "error": 2, "type": "retro-[4+2] cycloaddition"}]}


{"reactant": "C/N=C\\CC[BH2-]SC1=[NH+]CC1=S", "reactions_kj_mol": [{"product": "C/N=C\\CCBSC1=C(S)CN1", "barrier": 90, "reaction_energy": -70, "error": 4, "type": "[1,5] hydrogen shift"}]}


{"reactant": "CC(Cl)(NO)OC=O", "reactions_kj_mol": [{"product": "CC(=O)NO.O=CCl", "barrier": 103, "reaction_energy": 19, "error": 2}, {"product": "C/C(Cl)=N\\O.O=CO", "barrier": 106, "reaction_energy": 16, "error": 2, "type": "loss of formic acid"}, {"product": "C=C(Cl)NO.O=CO", "barrier": 174, "reaction_energy": 76, "error": 2, "type": "loss of formic acid"}, {"product": "C[C@@]1(Cl)NO[C@@H](O)O1", "barrier": 184, "reaction_energy": 6, "error": 2}, {"product": "CC(O)(NCl)OC=O", "barrier": 221, "reaction_energy": -66, "error": 2}, {"product": "CC(O)(Cl)NOC=O", "barrier": 252, "reaction_energy": -10, "error": 2}]}